Lowest calculated barriers found (gas phase, electronic energies; machine-learned potential)

{"reactant": "CC1(N=O)CC=C(Cl)O1", "reactions_kcal_mol": [{"product": "C[C@@]12C=C[C@@](Cl)(ON1)O2", "reaction_energy": -2, "barrier": 35, "error": 1}, {"product": "CC1=NOC(C(=O)Cl)C1", "reaction_energy": -33, "barrier": 35, "error": 2, "type": "[3,3] sigmatropic shift"}]}